Easiest reactions found, calculated (electronic energies, gas phase; reactants and products apart; closed-shell steps only; ±0.6 kcal/mol)

Reactions of NC/C(Cl)=N/CO
- Cl.OC/N=C1/CN1: activation energy 52 kcal/mol; reaction energy +42 kcal/mol  (loss of hydrogen chloride)
- C=O.N=C(Cl)CN: activation energy 53 kcal/mol; reaction energy +18 kcal/mol  (loss of formaldehyde)
- N/C=C(\Cl)NCO: activation energy 70 kcal/mol; reaction energy +2 kcal/mol  ([1,3] hydrogen shift)
- C=N/C(Cl)=C/N.O: activation energy 70 kcal/mol; reaction energy +11 kcal/mol  (loss of water)
- C=N/C(Cl)=C\N.O: activation energy 71 kcal/mol; reaction energy +12 kcal/mol  (loss of water)

---

Reactions of CN(/C=C/CCl)CS(C)(=O)=O
- CN(C=S(C)(=O)O)/C=C/CCl: activation energy 60 kcal/mol; reaction energy +48 kcal/mol  ([1,3] hydrogen shift)
- C=S(=O)(O)CN(C)/C=C/CCl: activation energy 63 kcal/mol; reaction energy +45 kcal/mol  ([1,3] hydrogen shift)
- C=S1(=O)CN(C)CC(CCl)O1: activation energy 80 kcal/mol; reaction energy +40 kcal/mol

---

Reactions of C=C1CPC1=C.NC1(N2OP2)NO1
- C=C1CP[C@H]1CP1ON1[C@@]1(N)NO1: activation energy 14 kcal/mol; reaction energy -30 kcal/mol  (addition)
- CC1=C(CP2ON2C2(N)NO2)PC1: activation energy 26 kcal/mol; reaction energy -38 kcal/mol  (addition)

---

Reactions of COC(N)CC(C)(C)F
- CC(C)(F)CC=N.CO: activation energy 56 kcal/mol; reaction energy +16 kcal/mol  (loss of methanol)
- COC(N)C=C(C)C.F: activation energy 57 kcal/mol; reaction energy +17 kcal/mol  (loss of hydrogen fluoride)
- C=C(C)CC(N)OC.F: activation energy 58 kcal/mol; reaction energy +18 kcal/mol  (loss of hydrogen fluoride)
- CC(C)(F)/C=C\N.CO: activation energy 66 kcal/mol; reaction energy +17 kcal/mol  (loss of methanol)
- CO/C=C/C(C)(C)F.N: activation energy 71 kcal/mol; reaction energy +18 kcal/mol  (loss of ammonia)
- C=O.CC(C)(F)CC=N.[H][H]: activation energy 73 kcal/mol; reaction energy +45 kcal/mol
- CC(C)(C)F.COC=N: activation energy 102 kcal/mol; reaction energy +9 kcal/mol

---

Reactions of CC1(CC[SiH3])CCO1
- C=C(C)CC[SiH3].C=O: activation energy 59 kcal/mol; reaction energy +14 kcal/mol  (retro-[2+2] cycloaddition)
- C=C(CCO)CC[SiH3]: activation energy 60 kcal/mol; reaction energy -5 kcal/mol
- C=C.CC(=O)CC[SiH3]: activation energy 64 kcal/mol; reaction energy +4 kcal/mol  (retro-[2+2] cycloaddition)
- CCC1(C)CC[SiH2]O1: activation energy 70 kcal/mol; reaction energy -56 kcal/mol
- CC1(CC[SiH3])[CH-]C[OH+]1: activation energy 93 kcal/mol; reaction energy +88 kcal/mol  (hydrogen shift)

---

Reactions of C=C(OC)C(C)CCl
- C=C(C)C(=C)OC.Cl: activation energy 61 kcal/mol; reaction energy +16 kcal/mol  (loss of hydrogen chloride)
- CCC(=O)C(C)CCl: activation energy 76 kcal/mol; reaction energy -21 kcal/mol  ([1,3] shift of a group)
- C#CC(C)CCl.CO: activation energy 83 kcal/mol; reaction energy +35 kcal/mol  (loss of methanol)
- C=C=C(C)CCl.CO: activation energy 86 kcal/mol; reaction energy +33 kcal/mol  (loss of methanol)

---

Reactions of C=C1OCC(C)(F)N1C
- C=C1COC(=C)N1C.F: activation energy 41 kcal/mol; reaction energy +17 kcal/mol  (loss of hydrogen fluoride)
- C=C1OC=C(C)N1C.F: activation energy 43 kcal/mol; reaction energy +17 kcal/mol  (loss of hydrogen fluoride)
- C=C(F)OC/C(C)=N/C: activation energy 60 kcal/mol; reaction energy +22 kcal/mol
- C=C(F)CO/C(C)=N/C: activation energy 71 kcal/mol; reaction energy +15 kcal/mol
- C=C(F)COC(=C)NC: activation energy 79 kcal/mol; reaction energy +25 kcal/mol
- C=C1O[CH-]C(C)(F)[NH+]1C: activation energy 85 kcal/mol; reaction energy +76 kcal/mol  (hydrogen shift)

---

Reactions of CCN(C)/C=C/S(C)=O
- CCN1CC1[CH-][S+](C)O: activation energy 81 kcal/mol; reaction energy +37 kcal/mol